Calculated relative energies of isomers, kJ/mol (gas phase, no zero-point energy; best shapes found; ±3 kJ/mol)

| isomer | energy |
|---|---|
| C=CCNC(=O)/C=C\Cl | 0 |
| N=C1OCCC/C1=C/Cl | 1 |
| Cl/C=C\C1=NCCCO1 | 8 |
| ClC=C=C1NCCCO1 | 126 |
| C=CCNC(O)=C=CCl | 156 |
| C=CCOC(N)=C=CCl | 169 |
| OCCCN=C=C=CCl | 183 |

| isomer | energy |
|---|---|
| CS/C=C1\[N-]C(N)=N[NH2+]1 | 0 |
| CS/C=C\N=C(\N)N=N | 11 |
| CS/C=C/N=C(/N)N=N | 13 |
| CSC=C=N/C(N)=N\N | 43 |